Lowest calculated barriers found (gas phase, no zero-point energy; products apart; closed-shell steps only)

Start: C#CC(S)P(O)CO
- C=C=CS.O=PCO: activation energy 28.4 ± 0.6 kcal/mol; energy change +18.6 ± 0.6 kcal/mol
- C=C=CS.O/C=P\O: activation energy 44.8 ± 0.6 kcal/mol; energy change +17.6 ± 0.6 kcal/mol
- C=C1OCP(O)C1S: activation energy 54.6 ± 0.6 kcal/mol; energy change -31.7 ± 0.6 kcal/mol
- C=C1SC1P(O)CO: activation energy 55.3 ± 0.6 kcal/mol; energy change -15.3 ± 0.6 kcal/mol
- OCP(O)C=C=CS: activation energy 59.0 ± 2.1 kcal/mol; energy change -7.6 ± 0.6 kcal/mol
- C#CC(CO)P(O)S: activation energy 68.7 ± 0.6 kcal/mol; energy change -19.6 ± 0.6 kcal/mol

Start: CC(OCBr)C1(C)CCC1
- C[C@@H]1CCC[C@]1(C)OCBr: activation energy 57.3 ± 0.7 kcal/mol; energy change -19.1 ± 0.7 kcal/mol
- COC(C)C1(CBr)CCC1: activation energy 73.0 ± 0.7 kcal/mol; energy change +3.2 ± 0.7 kcal/mol
- C/C=C(\C)CCC.O=CBr: activation energy 81.6 ± 2.1 kcal/mol; energy change +0.6 ± 0.7 kcal/mol
- CCC/C(C)=C(/C)OCBr: activation energy 102.2 ± 0.7 kcal/mol; energy change -3.9 ± 0.7 kcal/mol

Start: COC(=O)N(C)C#CP
- COC(=O)N(C)[C]C=P: activation energy 50.6 ± 0.6 kcal/mol; energy change +22.4 ± 0.6 kcal/mol
- COC(=O)N(C)C=C=P: activation energy 64.2 ± 0.7 kcal/mol; energy change -7.7 ± 0.6 kcal/mol
- COC1(O)C(=C=P)N1C: activation energy 68.9 ± 0.6 kcal/mol; energy change +46.0 ± 0.6 kcal/mol
- COC(=NC#CP)OC: activation energy 73.4 ± 0.6 kcal/mol; energy change +21.2 ± 0.6 kcal/mol
- C=O.CN([C]O)C#CP: activation energy 99.4 ± 0.6 kcal/mol; energy change +68.9 ± 0.6 kcal/mol

Start: C/C(Br)=C(\Br)CC(=O)/C=C\Br
- C=C(Br)[C@@](C)(Br)[C@H](Br)C=C=O: activation energy 41.5 ± 0.8 kcal/mol; energy change +3.3 ± 0.8 kcal/mol
- Br.CC(Br)=C=CC(=O)/C=C\Br: activation energy 66.2 ± 0.8 kcal/mol; energy change +31.8 ± 0.8 kcal/mol
- Br.C=C=C(Br)CC(=O)/C=C\Br: activation energy 67.6 ± 0.8 kcal/mol; energy change +34.7 ± 0.8 kcal/mol
- C/C(Br)=C(Br)/C=C(O)/C=C\Br: activation energy 68.4 ± 0.8 kcal/mol; energy change +5.2 ± 0.8 kcal/mol
- C=C(Br)C(C)Br.O=C=C=CBr: activation energy 72.9 ± 0.8 kcal/mol; energy change +39.4 ± 0.8 kcal/mol